Computed reactions and their energies (electronic energies, gas phase; reactants and products apart; closed-shell steps only)

**CB1NNCC1C=N**

| product | reaction energy (kcal/mol) |
|---|---|
| CB1NC=CCNN1 | -22.6 ± 0.6 |
| C=NNB(C)/C=C\N | 2.8 ± 0.6 |
| CBNNCC=C=N | 30.9 ± 0.6 |
| CB(N)C(C=N)C=N | -18.8 ± 0.6 |

**CC(O)(F)ON1NS1.O=C(Cl)C1=COC=N1**

| product | reaction energy (kcal/mol) |
|---|---|
| C[C@@](O)(F)ON1SN1[C@H]1OC=N/C1=C(/O)Cl | 6.4 ± 1.1 |

**C[C@@]1(N)C[C@](F)(Cl)CN1**

| product | reaction energy (kcal/mol) |
|---|---|
| CC1=NCC(F)(Cl)C1.N | 8.1 ± 0.6 |
| CC(=N)CC(F)(Cl)CN | 8.3 ± 0.6 |
| CC1(N)CC(F)=CN1.Cl | 21.0 ± 0.6 |
| CC1(N)C=C(F)CN1.Cl | 22.1 ± 0.6 |
| CC1(N)C=C(Cl)CN1.F | 15.9 ± 0.6 |
| CC1(N)CC(Cl)=CN1.F | 12.7 ± 0.6 |
| CC1=CC(F)(Cl)CN1.N | 13.3 ± 0.6 |
| C[C@]1(N)NC[C@@H](F)[C@H]1Cl | 3.3 ± 0.6 |

**C[C@@H]1CO[C@@H](ON)CS1**

| product | reaction energy (kcal/mol) |
|---|---|
| C[C@@H]1CO[C@@H]([NH2+][O-])CS1 | 18.3 ± 0.6 |

**CN/C(C#CN)=C(/C)F**

| product | reaction energy (kcal/mol) |
|---|---|
| C=C(F)C(=C=CN)NC | -0.7 ± 0.6 |
| CN/C(C=C=N)=C(/C)F | -10.4 ± 0.6 |

**N[C@@]12C[C@@]1(Cl)[C@@]2([SiH3])P**

| product | reaction energy (kcal/mol) |
|---|---|
| N[C]C/C(Cl)=C(/[SiH3])P | 0.3 ± 0.6 |
| C=C(N)/C(Cl)=C(\[SiH3])P | -35.6 ± 0.6 |